Easiest reactions found, calculated (gas phase, electronic energies; products apart; machine-learned potential, ±0.8 kcal/mol)

**CC(=N)SC(C)(C)CC#CS**
  CC(=N)SC(C)(C)CC=C=S   activation energy 39.2 kcal/mol, ΔE = -12.2 kcal/mol
  C=C(C)CC#CS.CC(N)=S   activation energy 46.0 kcal/mol, ΔE = 14.6 kcal/mol